Calculated reaction path (electronic energies, gas phase; from a machine-learned potential, ±1.3 kcal/mol)

CO/C(C#CN)=C/O → COC(=C=CN)C=O ([1,5] hydrogen shift)

Start (Å)
C -2.31 -1.20 0.93
O -1.01 -1.28 0.37
C -0.40 -0.08 0.14
C 0.91 -0.18 -0.42
C 2.02 -0.21 -0.89
N 3.26 -0.33 -1.41
C -0.93 1.13 0.40
O -0.28 2.30 0.15
H -2.65 -2.23 1.05
H -2.99 -0.66 0.26
H -2.28 -0.71 1.90
H 4.01 -0.00 -0.82
H 3.36 -0.02 -2.36
H -1.91 1.28 0.82
H 0.58 2.07 -0.22

Saddle point (Å), 33.2 kcal/mol above the start
C -2.44 -1.22 0.71
O -1.10 -1.53 0.41
C -0.30 -0.47 0.07
C 1.02 -0.68 -0.25
C 1.91 0.27 -0.45
N 2.84 0.55 -1.36
C -0.61 0.86 0.41
O 0.19 1.84 0.19
H -2.97 -2.17 0.71
H -2.87 -0.55 -0.04
H -2.53 -0.76 1.70
H 3.45 1.33 -1.23
H 2.89 0.06 -2.24
H -1.43 1.04 1.11
H 1.31 1.28 0.15

Product (Å), -5.2 kcal/mol from the start
C -1.95 -1.50 0.14
O -0.97 -1.10 1.08
C -0.35 0.08 0.73
C 0.85 0.12 0.20
C 2.07 0.28 -0.26
N 2.44 0.29 -1.61
C -1.12 1.30 1.07
O -0.80 2.43 0.79
H -2.43 -2.39 0.53
H -1.49 -1.72 -0.83
H -2.70 -0.72 -0.00
H 3.27 0.84 -1.79
H 1.70 0.52 -2.24
H -2.05 1.09 1.64
H 2.89 0.33 0.44

Changing bonds at start, saddle and product (Å; atoms numbered as listed): O8–H15 0.97, 1.26, 4.26; C5–H15 2.78, 1.32, 1.08


C=C1CSNO1 → C=C([O-])C[S+]=N (ring opening)

Start (Å)
C 0.38 0.80 1.60
C 0.14 0.10 0.49
C -0.51 0.61 -0.77
S 0.14 -0.50 -2.02
N -0.10 -1.75 -0.82
O 0.51 -1.21 0.39
H 0.13 1.85 1.63
H 0.83 0.34 2.46
H -1.59 0.52 -0.72
H -0.23 1.64 -0.98
H 0.55 -2.50 -1.05

Saddle point (Å), 17.2 kcal/mol above the start
C 0.36 0.26 1.80
C 0.41 0.10 0.45
C -0.70 0.71 -0.42
S -0.41 0.10 -2.07
N 0.06 -1.37 -1.54
O 1.36 -0.51 -0.16
H -0.39 0.90 2.24
H 1.14 -0.15 2.42
H -0.67 1.80 -0.46
H -1.66 0.38 -0.03
H 0.62 -1.79 -2.29

Product (Å), 6.6 kcal/mol from the start
C 0.46 -0.41 1.46
C 0.79 0.60 0.50
C -0.29 1.08 -0.45
S -0.42 -0.02 -1.87
N -0.87 -1.36 -1.10
O 1.93 1.05 0.41
H -0.54 -0.81 1.52
H 1.25 -0.80 2.08
H -0.01 2.06 -0.84
H -1.26 1.12 0.03
H -0.94 -2.09 -1.81

Bond lengths, start to saddle to product (Å; atoms in order): N5–O6 1.46, 2.08, 4.00